Computed barriers and reaction energies (electronic energies, gas phase; reactants and products apart)

CC(F)(F)[C:3]#[N:4].CC(S)[CH2:2]C#[CH:1] → CC(S)[CH:2]=C=[CH:1][C:3](C(C)(F)F)=[NH:4] (addition): broken C2-H5; formed C1-C3, H5-N4; barrier 29.2 ± 0.9 kcal/mol; reaction energy -18.1 ± 0.8 kcal/mol

CC(F)(F)[C:3]#[N:4].CC(S)[CH2:2]C#[CH:1] → CC(S)[CH:2]=C=[CH:1]/[N:4]=[CH:3]/C(C)(F)F (addition): broken C2-H5; formed C1-N4, H5-C3; barrier 39.5 ± 0.8 kcal/mol; reaction energy -9.7 ± 0.8 kcal/mol

C#CCC(C)[SH:1].CC(F)(F)[C:2]#[N:3] → C#CCC(C)[S:1][C:2](C(C)(F)F)=[NH:3] (addition): broken S1-H4; formed S1-C2, H4-N3; barrier 48.6 ± 0.8 kcal/mol; reaction energy -16.9 ± 0.8 kcal/mol

CC(F)(F)[C:2]#[N:3].CC(S)CC#[CH:1] → CC(S)CC#[C:1][C:2](C(C)(F)F)=[NH:3] (addition): broken C1-H4; formed C1-C2, H4-N3; barrier 82.8 ± 0.9 kcal/mol; reaction energy -17.0 ± 0.8 kcal/mol

---

C[C@@]1(F)[C@@H](F)[C@@:1]2([SH:2])[C@@H]1[NH:3]2 → C[C@@]1(F)[C@@H](F)[C:1](=[S:2])[C@@H]1[NH2:3] (rearrangement): broken C1-N3, S2-H4; formed N3-H4; barrier 35.1 ± 0.6 kcal/mol; reaction energy -13.8 ± 0.6 kcal/mol

C[C@@]1(F)[C@@H](F)[C@:1]2(S)N[C@H:2]12 → C[C@@]1(F)[C@@H](F)[C:1](S)=[NH+][CH-:2]1 (ring opening): broken C1-C2; barrier 39.0 ± 2.1 kcal/mol; reaction energy -3.2 ± 0.6 kcal/mol

C[C@@:1]1([F:2])[C@@H](F)[C@:3]2(S)[NH:4][C@H:5]12 → C[C:1]1=[CH:5][N:4]=[C:3](S)C1F.[FH:2] (loss of hydrogen fluoride): broken C1-F2, C3-C5, N4-H6; formed F2-H6; barrier 51.6 ± 0.6 kcal/mol; reaction energy -20.9 ± 0.6 kcal/mol

C[C@]1(F)[C@@H]2[C@:2](S)([C@@H:1]1F)[NH:3]2 → C[C@]1(F)[C@@H]([NH2:3])[C:2](S)=[C:1]1F (rearrangement): broken C1-H4, C2-N3; formed N3-H4; barrier 66.0 ± 0.6 kcal/mol; reaction energy -14.7 ± 0.6 kcal/mol

C[C@]1(F)[C@@H]2[C@:2](S)([C@@H:1]1F)[NH:3]2 → C[C@](F)([C@@H]1[C:2](S)=[N:3]1)[CH2:1]F (rearrangement): broken C1-C2, N3-H4; formed C1-H4; barrier 66.1 ± 0.6 kcal/mol; reaction energy -2.0 ± 0.6 kcal/mol

C[C@]1(F)[C@H]2N[C@@:2]2([SH:3])[C@@H:1]1F → C[C@](F)([C@H]1N[C:2]1=[S:3])[CH2:1]F (rearrangement): broken C1-C2, S3-H4; formed C1-H4; barrier 74.0 ± 0.7 kcal/mol; reaction energy -5.2 ± 0.6 kcal/mol

---

N[C:1]1(O)C=C[O:2]1 → N/[C:1](O)=C/C=[O:2] (ring opening): broken C1-O2; barrier 3.6 ± 0.4 kcal/mol; reaction energy -39.9 ± 0.4 kcal/mol

N[C:1]1(O)C=C[O:2]1 → N/[C:1](O)=C\C=[O:2] (ring opening): broken C1-O2; barrier 10.8 ± 0.4 kcal/mol; reaction energy -34.9 ± 0.4 kcal/mol